Calculated reactions, lowest barriers found (gas phase, no zero-point energy; reactants and products apart; closed-shell steps only; machine-learned potential)

**COCC1C=COCO1**
  C=O.COC/C=C/C=O   ΔE 77 ± 2 kJ/mol; barrier 154 ± 2 kJ/mol
  CO/C=C/C=C\OCO   ΔE 31 ± 2 kJ/mol; barrier 308 ± 2 kJ/mol
  C[C@H]1[C@@H]2OCO[C@H]1CO2   ΔE -87 ± 2 kJ/mol; barrier 360 ± 2 kJ/mol


**C=C(O)/C(=N/C)C(C)C**
  C=C([O-])/C(=[NH+]/C)C(C)C   ΔE 62 ± 3 kJ/mol; barrier 131 ± 3 kJ/mol
  C.C=N/C(=C\C)C(=C)O   ΔE 96 ± 3 kJ/mol; barrier 352 ± 3 kJ/mol


**C=N/N=C(/ONO)C(=C)C**
  C=NNC(=O)C(=C)C.N=O   ΔE -54 ± 3 kJ/mol; barrier 54 ± 3 kJ/mol
  CC1=C(ONO)N=NCC1   ΔE -26 ± 3 kJ/mol; barrier 140 ± 3 kJ/mol


**BrCC1CSO1**
  O=S1CC1CBr   ΔE -19 ± 2 kJ/mol; barrier 181 ± 9 kJ/mol
  BrC1COSC1   ΔE -61 ± 2 kJ/mol; barrier 201 ± 2 kJ/mol
  C=S.O=CCBr   ΔE 13 ± 2 kJ/mol; barrier 234 ± 2 kJ/mol


**C[B-]12C3C=CC1(C)CC[S+]32**
  CB1/C=C\C=C(\C)CCS1   ΔE -23 ± 3 kJ/mol; barrier 94 ± 3 kJ/mol
  C[C@H]1C=C[C@]2(C)CCSB12   ΔE -49 ± 3 kJ/mol; barrier 135 ± 3 kJ/mol
  C=C1C=CC(BC)SCC1   ΔE 121 ± 3 kJ/mol; barrier 206 ± 3 kJ/mol
  C/C=C(C)\C=C/C1SB1C   ΔE 62 ± 3 kJ/mol; barrier 312 ± 3 kJ/mol
  C[B-]12C3C4CC1(C)CC4[S+]32   ΔE 7 ± 3 kJ/mol; barrier 427 ± 3 kJ/mol


**CC#CCSN.C[C@H](N)[C@@H](S)Br**
  Br.CC(=C=CSN)[C@@H](S)[C@H](C)N   ΔE -15 ± 4 kJ/mol; barrier 146 ± 4 kJ/mol


**CCC1=C(C)CCN1C(=O)Cl**
  CCC1=NCC=C1C.O=CCl   ΔE 113 ± 3 kJ/mol; barrier 288 ± 3 kJ/mol
  CC[C@]12C(C)=CCN1[C@]2(O)Cl   ΔE 155 ± 3 kJ/mol; barrier 310 ± 3 kJ/mol
  C=CC1=C(C)CCN1C=O.Cl   ΔE 100 ± 3 kJ/mol; barrier 345 ± 3 kJ/mol
  C/C=C(C)\C(CC)=N\C(=O)Cl   ΔE 71 ± 3 kJ/mol; barrier 349 ± 3 kJ/mol
  C.C=C1CCN(C(=O)Cl)C1=C   ΔE 91 ± 3 kJ/mol; barrier 351 ± 9 kJ/mol


**C=C(SC)/C(=C\NC)OC**
  C=C=C(/C=N/C)OC.CS   ΔE 135 ± 3 kJ/mol; barrier 219 ± 3 kJ/mol
  C/N=C/C(OC)=C(/C)SC   ΔE -26 ± 3 kJ/mol; barrier 243 ± 3 kJ/mol
  C=C(S)C(C)(/C=N/C)OC   ΔE -18 ± 3 kJ/mol; barrier 277 ± 3 kJ/mol
  CC/C(SC)=C(\C=N)OC   ΔE -48 ± 3 kJ/mol; barrier 287 ± 3 kJ/mol